Lowest calculated barriers found (gas phase, electronic energies; products apart; closed-shell steps only; from a machine-learned potential)

{"reactant": "SC1CCCSC1", "reactions_kcal_mol": [{"product": "C1=CSCCC1.S", "barrier": 71, "reaction_energy": 18, "error": 1, "type": "loss of hydrogen sulfide"}, {"product": "SCC1CCCS1", "barrier": 76, "reaction_energy": 0, "error": 1}, {"product": "C=CCC(S)CS", "barrier": 80, "reaction_energy": 20, "error": 2}, {"product": "S=C1CCCSC1.[H][H]", "barrier": 84, "reaction_energy": 30, "error": 1, "type": "loss of hydrogen"}, {"product": "SCC1CCSC1", "barrier": 90, "reaction_energy": 1, "error": 1}, {"product": "CCCSCC=S", "barrier": 103, "reaction_energy": 18, "error": 1}]}

* * *

{"reactant": "C=NN1CCOC1", "reactions_kcal_mol": [{"product": "C#N.C1COCN1", "barrier": 58, "reaction_energy": -12, "error": 1, "type": "loss of hydrogen cyanide"}, {"product": "C=CN(CO)N=C", "barrier": 84, "reaction_energy": 3, "error": 1}]}

* * *

{"reactant": "C[SiH2][C@@H]1CC[C@H](F)P1", "reactions_kcal_mol": [{"product": "C[SiH2]C1CCC=P1.F", "barrier": 51, "reaction_energy": 9, "error": 1, "type": "loss of hydrogen fluoride"}]}

* * *

{"reactant": "CCC(CN)SC", "reactions_kcal_mol": [{"product": "C=C(CC)SC.N", "barrier": 67, "reaction_energy": 12, "error": 1, "type": "loss of ammonia"}, {"product": "CCCC(S)CN", "barrier": 100, "reaction_energy": -1, "error": 2}, {"product": "C=N.CCCSC", "barrier": 104, "reaction_energy": 23, "error": 1}]}

* * *

{"reactant": "NC(O)(O)CF", "reactions_kcal_mol": [{"product": "N.O=C(O)CF", "barrier": 36, "reaction_energy": 1, "error": 1, "type": "loss of ammonia"}, {"product": "NC(=O)CF.O", "barrier": 37, "reaction_energy": -4, "error": 1, "type": "loss of water"}, {"product": "N=C(O)CF.O", "barrier": 53, "reaction_energy": 9, "error": 1, "type": "loss of water"}, {"product": "F.NC1(O)CO1", "barrier": 68, "reaction_energy": 28, "error": 1, "type": "loss of hydrogen fluoride"}]}

* * *

{"reactant": "NCC/N=C(\\N)C1(Cl)CN1", "reactions_kcal_mol": [{"product": "Cl.NCC/N=C(\\N)C1=NC1", "barrier": 41, "reaction_energy": 24, "error": 1, "type": "loss of hydrogen chloride"}, {"product": "C=[NH+][C-](Cl)/C(N)=N/CCN", "barrier": 54, "reaction_energy": 12, "error": 2, "type": "ring opening"}, {"product": "ClC1(C2=NCCN2)CN1.N", "barrier": 63, "reaction_energy": 2, "error": 1, "type": "loss of ammonia"}, {"product": "C=NC(=N)C1(Cl)CN1.CN", "barrier": 73, "reaction_energy": 31, "error": 1, "type": "loss of methylamine"}, {"product": "C=C/N=C(\\N)C1(Cl)CN1.N", "barrier": 75, "reaction_energy": 12, "error": 1, "type": "loss of ammonia"}]}

* * *

{"reactant": "N#CCC(N)(C#N)Cc1ccco1", "reactions_kcal_mol": [{"product": "C=C=N.N#CC(=N)Cc1ccco1", "barrier": 57, "reaction_energy": 46, "error": 1}, {"product": "C=C1CC=CO1.N#CCC(=N)C#N", "barrier": 61, "reaction_energy": 41, "error": 1}]}

* * *

{"reactant": "CCC(=O)OCS", "reactions_kcal_mol": [{"product": "C=S.CCC(=O)O", "barrier": 29, "reaction_energy": 18, "error": 1}, {"product": "C=O.CCC(=O)S", "barrier": 56, "reaction_energy": 26, "error": 1, "type": "loss of formaldehyde"}, {"product": "C/C=C(/O)OCS", "barrier": 75, "reaction_energy": 28, "error": 1, "type": "[1,3] hydrogen shift"}]}

* * *

{"reactant": "C#CC(N)(N)CC=C", "reactions_kcal_mol": [{"product": "C=CCC=C=C(N)N", "barrier": 33, "reaction_energy": -6, "error": 1, "type": "[3,3] sigmatropic shift"}, {"product": "C#CC(=N)N.C=CC", "barrier": 49, "reaction_energy": 11, "error": 1, "type": "loss of propene"}, {"product": "C=C=C.C=C=C(N)N", "barrier": 66, "reaction_energy": 30, "error": 1}, {"product": "NC12CC=CC[C-]1[NH2+]2", "barrier": 71, "reaction_energy": 19, "error": 1}]}

* * *

{"reactant": "C#CCCC(N)(C#N)Oc1ccccc1", "reactions_kcal_mol": [{"product": "C=C1CCC(C#N)(Oc2ccccc2)N1", "barrier": 56, "reaction_energy": -31, "error": 1}]}

* * *

{"reactant": "N#CC(N)(CC1CCC1)C(F)(F)F", "reactions_kcal_mol": [{"product": "C=C1CCC1.N=C=C(N)C(F)(F)F", "barrier": 72, "reaction_energy": 53, "error": 1}, {"product": "C=C.C=CCC(N)(C#N)C(F)(F)F", "barrier": 74, "reaction_energy": 22, "error": 2, "type": "retro-[2+2] cycloaddition"}]}

* * *

{"reactant": "C/N=C(/N)[C@@H](N)[C@H](Cl)Br", "reactions_kcal_mol": [{"product": "CNC(=N)[C@@H](N)[C@H](Cl)Br", "barrier": 48, "reaction_energy": -3, "error": 1, "type": "[1,3] hydrogen shift"}, {"product": "C/N=C(/N)[C@H](Cl)[C@@H](N)Br", "barrier": 58, "reaction_energy": -4, "error": 1}, {"product": "C/N=C(N)\\C(N)=C/Br.Cl", "barrier": 63, "reaction_energy": 14, "error": 1, "type": "loss of hydrogen chloride"}, {"product": "C=N/C(N)=C\\N.ClCBr", "barrier": 81, "reaction_energy": 29, "error": 1}, {"product": "CN=C=N.NCC(Cl)Br", "barrier": 91, "reaction_energy": 22, "error": 1}]}